[1,2] shift of a group: 6 computed examples (electronic energies, gas phase; closed-shell steps only; from a machine-learned potential)

barrier, reaction energy in kcal/mol
- N#CC1=CCSN1N → N#CC1=CCS[NH2+][N-]1: 42 ± 2, 23 ± 1
- CCC(C#CO)C(C)C → CC/C=C(\[C]O)C(C)C: 80 ± 1, 18 ± 1
- CN(C)C1BNC1 → C[N+](C)=C[BH-]1CN1: 31 ± 1, 23 ± 1
- [N-]=[N+]=CCCC[N+](=O)[O-] → [N-]=[N+]=CCCCON=O: 66 ± 1, 3 ± 1
- CNC(C)(OC)P(C)CO → C=P(C)(O)C(C)(NC)OC: 72 ± 1, -3 ± 1
- N#CC#COCCl → [C-]#[N+]C#COCCl: 66 ± 1, 30 ± 1